Lowest calculated barriers found (electronic energies, gas phase; products apart, ions in contact; closed-shell steps only; from a machine-learned potential)

NNSC(F)(F)C1C=CS1

| product | barrier (kJ/mol) | reaction energy (kJ/mol) | kind |
|---|---|---|---|
| NNSC(F)(F)/C=C/C=S | 117 ± 3 | -19 ± 3 | ring opening |
| FC(F)(S)C1C=CS1.N=N | 153 ± 3 | 50 ± 3 |  |
| FC(F)=C/C=C\[S-].N[NH+]=S | 223 ± 9 | 167 ± 9 |  |


CCSCCCCl

| product | barrier (kJ/mol) | reaction energy (kJ/mol) | kind |
|---|---|---|---|
| C=CCSCC.Cl | 256 ± 2 | 83 ± 2 | loss of hydrogen chloride |
| CCCSC(C)Cl | 311 ± 2 | -4 ± 2 |  |
| C=C.SCCCCl | 324 ± 2 | 103 ± 2 | loss of ethylene |


C=C(ON)SC(=O)SCC

| product | barrier (kJ/mol) | reaction energy (kJ/mol) | kind |
|---|---|---|---|
| C=C1ONC(O)(SCC)S1 | 179 ± 3 | 20 ± 3 |  |
| C=C.C=C(ON)SC(O)=S | 235 ± 3 | 139 ± 3 | loss of ethylene |


C=C(O)/C=C/PC

| product | barrier (kJ/mol) | reaction energy (kJ/mol) | kind |
|---|---|---|---|
| CPC1C=C(O)C1 | 184 ± 2 | 42 ± 2 | ring closure (ring of 4) |
| CP/C=C/C(C)=O | 240 ± 2 | -41 ± 2 | [1,3] hydrogen shift |
| C=C(O)C/C=P/C | 242 ± 2 | 10 ± 2 | [1,3] hydrogen shift |
| CPCC1CC1=O | 250 ± 2 | 74 ± 2 |  |
| C/C(O)=C\C1CP1 | 298 ± 2 | 8 ± 2 |  |
| C=C=C=CPC.O | 382 ± 2 | 156 ± 2 | loss of water |